Computed reactions, easiest found (electronic energies, gas phase; reactants and products apart; closed-shell steps only)

# O=C=C1CN(C(=O)Cl)C1NS
* O=C1OC(Cl)=NC/C1=C\NS, Ea = 125 ± 3 kJ/mol, energy change -89 ± 3 kJ/mol  ([3,3] sigmatropic shift)
* C=C1C(=O)OC(Cl)=NC1NS, Ea = 202 ± 3 kJ/mol, energy change -64 ± 3 kJ/mol  ([3,3] sigmatropic shift)
* O=C(Cl)N(/C=[NH+]\S)CC#C[O-], Ea = 205 ± 3 kJ/mol, energy change +178 ± 3 kJ/mol  (ring opening)
* O=C1SN[C@@H]2[C@H]1CN2C(=O)Cl, Ea = 210 ± 3 kJ/mol, energy change -128 ± 3 kJ/mol

* * *

# C=C(C)C1=CC(O)=CC1
* C=C(C)C1C=CC(O)=C1, Ea = 143 ± 2 kJ/mol, energy change +31 ± 2 kJ/mol  ([1,5] hydrogen shift)
* C=C(C)C1=CCC(O)=C1, Ea = 150 ± 2 kJ/mol, energy change +6 ± 2 kJ/mol  ([1,5] hydrogen shift)
* C=C(C)C1=CC(=O)CC1, Ea = 270 ± 2 kJ/mol, energy change -56 ± 2 kJ/mol  ([1,3] hydrogen shift)
* CC(C)=C1C=CC(O)=C1, Ea = 337 ± 2 kJ/mol, energy change -10 ± 2 kJ/mol  ([1,7] hydrogen shift)
* CC1=C2C[C@@H]3[C@H]2[C@]3(O)C1, Ea = 496 ± 9 kJ/mol, energy change +306 ± 2 kJ/mol

* * *

# C=C1CCC(=N)C1C
* C=C1CC=C(N)C1C, Ea = 311 ± 2 kJ/mol, energy change +9 ± 2 kJ/mol  ([1,3] hydrogen shift)
* C/C=C(/C)CCC#N, Ea = 325 ± 3 kJ/mol, energy change -8 ± 2 kJ/mol
* C[C@@]12CCC(=N)[C@@H]1C2, Ea = 347 ± 9 kJ/mol, energy change +13 ± 2 kJ/mol
* C=CC(=C)CCC=N, Ea = 370 ± 9 kJ/mol, energy change +77 ± 2 kJ/mol
* C=C(CC)CCC#N, Ea = 393 ± 3 kJ/mol, energy change -1 ± 2 kJ/mol
* C=C(CC)C(C)C#N, Ea = 397 ± 2 kJ/mol, energy change -1 ± 2 kJ/mol

* * *

# N[C@@H]1ONC=C1[C@H](F)C#CCl
* FC(C#CCl)c1cnoc1.N, Ea = 162 ± 3 kJ/mol, energy change -42 ± 3 kJ/mol  (loss of ammonia)
* N[C@@H]1ON=C[C@@]12/C(=C/Cl)[C@H]2F, Ea = 209 ± 3 kJ/mol, energy change -42 ± 3 kJ/mol
* N[C@@H]1[OH+][N-]C=C1[C@H](F)C#CCl, Ea = 213 ± 3 kJ/mol, energy change +150 ± 3 kJ/mol  ([1,2] hydrogen shift)

* * *

# N=NP1=[NH+]NC=1[O-].ONCOP
* N=N/P(=[NH+]\N)=C(\[O-])ONCOP, Ea = 160 ± 4 kJ/mol, energy change -92 ± 4 kJ/mol

* * *

# C[C@@H]1CCN=N[C@@]1(C)CN=S
* C=C1N=NCCC1C.C=NS, Ea = 163 ± 9 kJ/mol, energy change +37 ± 9 kJ/mol
* C[C@@H]1CCN=N[C@@]1(C)/C=N/S, Ea = 214 ± 9 kJ/mol, energy change -71 ± 9 kJ/mol  ([1,3] hydrogen shift)
* C.CC1CC=NN=C1CN=S, Ea = 308 ± 9 kJ/mol, energy change +44 ± 9 kJ/mol  (loss of methane)

* * *

# C=C(/C=C/P)C(=C)CC
* C=C(CC)C1=CC(P)C1, Ea = 168 ± 3 kJ/mol, energy change +24 ± 3 kJ/mol  (ring closure (ring of 4))

* * *

# BC(O)(/C=C/Br)CC
* BC(Br)/C=C(\O)CC, Ea = 13 ± 2 kJ/mol, energy change -36 ± 2 kJ/mol  ([1,3] shift of a group)
* CCC(=[OH+])[C@@H]1[BH2-][C@@H]1Br, Ea = 14 ± 2 kJ/mol, energy change -56 ± 2 kJ/mol
* [BH3-]C(C)C(=[OH+])/C=C/Br, Ea = 94 ± 2 kJ/mol, energy change +53 ± 2 kJ/mol